Loss of hydrogen: 6 computed examples (gas phase, no zero-point energy; products apart, ions in contact; closed-shell steps only)

reaction energy in kJ/mol
C[OH2+] | C=[OH+].[H][H] | +153 ± 1
COCC[OH2+] | C/[O+]=C/CO.[H][H] | +121 ± 1
O=C1CC2N(S)N2C1 | O=C1CN=C(N=S)C1.[H][H] | +53 ± 9
N#CC[OH2+] | N#CC=[OH+].[H][H] | +151 ± 1
[OH2+]CC1CC1 | [H][H].[OH+]=CC1CC1 | +58 ± 1
CN1CN=NCC1Cl | CN1C=NN=CC1Cl.[H][H] | +75 ± 2